Computed reactions, easiest found (electronic energies, gas phase; products apart; from a machine-learned potential)

# N#Cc1ccc(C2CC(=O)NC2=O)cc1
→ N#Cc1ccc(C2CC(O)=NC2=O)cc1: barrier 54.0 ± 1.1 kcal/mol, ΔE +15.6 ± 1.1 kcal/mol
→ N#Cc1ccc(C2CC(=O)N=C2O)cc1: barrier 54.6 ± 1.1 kcal/mol, ΔE +15.8 ± 1.1 kcal/mol
→ N#CC1=CC/C(=C\CC(=O)N=C=O)C=C1: barrier 83.4 ± 1.1 kcal/mol, ΔE +47.1 ± 1.1 kcal/mol
→ N#Cc1ccc(CCC(=O)N=C=O)cc1: barrier 108.1 ± 1.1 kcal/mol, ΔE +16.8 ± 1.1 kcal/mol
→ CC(C(=O)N=C=O)c1ccc(C#N)cc1: barrier 109.8 ± 1.1 kcal/mol, ΔE +16.8 ± 1.1 kcal/mol

---

# C#CCC1CC(=O)NC1=O
→ C#CCC1CC(O)=NC1=O: barrier 54.0 ± 0.7 kcal/mol, ΔE +16.1 ± 0.7 kcal/mol
→ C=C=C.O=C1C=CC(=O)N1: barrier 54.6 ± 0.7 kcal/mol, ΔE +27.1 ± 0.7 kcal/mol
→ C#CCC1CC(=O)N=C1O: barrier 55.4 ± 0.7 kcal/mol, ΔE +16.8 ± 0.7 kcal/mol
→ C=C=COC1=CCC(=O)N1: barrier 61.8 ± 0.7 kcal/mol, ΔE +37.8 ± 0.7 kcal/mol
→ C#CCC1C=C(O)NC1=O: barrier 79.2 ± 0.7 kcal/mol, ΔE +24.7 ± 0.7 kcal/mol
→ C=C1CC2CC(=O)N1C2=O: barrier 79.5 ± 0.7 kcal/mol, ΔE +15.6 ± 0.7 kcal/mol
→ C=C1CC2CC(=O)N=C2O1: barrier 80.3 ± 0.8 kcal/mol, ΔE +1.7 ± 0.7 kcal/mol
→ C=C1CC12CC(=O)NC2=O: barrier 80.6 ± 2.1 kcal/mol, ΔE +3.8 ± 0.7 kcal/mol
→ C#CCC1=C(O)NC(=O)C1: barrier 81.1 ± 0.7 kcal/mol, ΔE +22.4 ± 0.7 kcal/mol
→ C#CCC(=C=O)CC(N)=O: barrier 87.5 ± 0.7 kcal/mol, ΔE +34.9 ± 0.7 kcal/mol
→ C#CCC(C=C=O)C(N)=O: barrier 89.5 ± 0.7 kcal/mol, ΔE +33.0 ± 0.7 kcal/mol
→ O=C1C[C@H]2C=C=CO[C@@H]2N1: barrier 92.8 ± 0.7 kcal/mol, ΔE +48.6 ± 0.7 kcal/mol

---

# CC(=O)NC1CC(=O)NC1=O
→ C/C(O)=N\C1CC(=O)NC1=O: barrier 49.1 ± 0.8 kcal/mol, ΔE +12.1 ± 0.8 kcal/mol
→ C/C(O)=N/C1CC(=O)NC1=O: barrier 52.5 ± 0.8 kcal/mol, ΔE +10.3 ± 0.8 kcal/mol
→ CC(=O)NC1CC(O)=NC1=O: barrier 53.2 ± 0.8 kcal/mol, ΔE +14.9 ± 0.8 kcal/mol
→ CC(=O)NC1CC(=O)N=C1O: barrier 56.9 ± 0.8 kcal/mol, ΔE +18.6 ± 0.8 kcal/mol
→ CC(=O)N1[C@H]2CC(=O)N[C@]21O: barrier 59.7 ± 0.8 kcal/mol, ΔE +42.9 ± 0.8 kcal/mol
→ C=C(O)NC1CC(=O)NC1=O: barrier 68.8 ± 0.8 kcal/mol, ΔE +25.6 ± 0.8 kcal/mol
→ CC(N)=O.O=C1C=CC(=O)N1: barrier 71.7 ± 0.8 kcal/mol, ΔE +21.6 ± 0.8 kcal/mol
→ C=C(O)NC(=O)/C=N/C(C)=O: barrier 73.5 ± 0.8 kcal/mol, ΔE +44.1 ± 0.8 kcal/mol
→ C.O=C=NC1CC(=O)NC1=O: barrier 88.0 ± 0.8 kcal/mol, ΔE +18.3 ± 0.8 kcal/mol
→ CC(=O)NC1=C([O-])[NH+]=C(O)C1: barrier 100.2 ± 0.8 kcal/mol, ΔE +50.6 ± 0.8 kcal/mol
→ CC(=O)/N=C\C(=O)NC(C)=O: barrier 103.9 ± 0.8 kcal/mol, ΔE +34.4 ± 0.8 kcal/mol
→ CC(=O)/N=C/C(=O)NC(C)=O: barrier 105.7 ± 0.8 kcal/mol, ΔE +32.0 ± 0.8 kcal/mol
→ CC(=O)NC(C)C(=O)N=C=O: barrier 108.2 ± 0.8 kcal/mol, ΔE +17.5 ± 0.8 kcal/mol

---

# NCC1CC(=O)NC1=O
→ NC(=O)C1CNC(=O)C1: barrier 51.1 ± 0.6 kcal/mol, ΔE -1.1 ± 0.6 kcal/mol
→ NCC1=C(O)NC(=O)C1: barrier 53.0 ± 0.6 kcal/mol, ΔE +20.3 ± 0.6 kcal/mol
→ C=N.O=C1CC=C(O)N1: barrier 53.6 ± 0.6 kcal/mol, ΔE +49.4 ± 0.6 kcal/mol
→ NCC1CC(O)=NC1=O: barrier 53.6 ± 0.6 kcal/mol, ΔE +15.8 ± 0.6 kcal/mol
→ NCC1CC(=O)N=C1O: barrier 55.5 ± 0.7 kcal/mol, ΔE +17.8 ± 0.6 kcal/mol
→ O=C1C[C@H]2CN[C@@]2(O)N1: barrier 61.8 ± 0.6 kcal/mol, ΔE +24.6 ± 0.6 kcal/mol
→ O=C1N[C@]2(O)C[C@H]1CN2: barrier 62.1 ± 0.6 kcal/mol, ΔE +19.3 ± 0.6 kcal/mol
→ NCC1C=C(O)NC1=O: barrier 80.4 ± 0.6 kcal/mol, ΔE +25.6 ± 0.6 kcal/mol
→ NCC(C=C=O)C(N)=O: barrier 83.8 ± 0.6 kcal/mol, ΔE +33.3 ± 0.6 kcal/mol
→ CC1CNC(=O)NC1=O: barrier 85.1 ± 0.6 kcal/mol, ΔE -8.6 ± 0.6 kcal/mol
→ NCC(=C=O)CC(N)=O: barrier 85.3 ± 0.6 kcal/mol, ΔE +33.9 ± 0.6 kcal/mol
→ N=C1OC(=O)CC1CN: barrier 91.2 ± 0.6 kcal/mol, ΔE +18.4 ± 0.6 kcal/mol
→ N=C1CC(CN)C(=O)O1: barrier 94.3 ± 0.6 kcal/mol, ΔE +18.0 ± 0.6 kcal/mol
→ C=N.O=C1CCC(=O)N1: barrier 103.1 ± 0.7 kcal/mol, ΔE +24.5 ± 0.6 kcal/mol
→ NCCCC(=O)N=C=O: barrier 107.7 ± 0.6 kcal/mol, ΔE +20.6 ± 0.6 kcal/mol
→ CC(CN)C(=O)N=C=O: barrier 110.4 ± 0.6 kcal/mol, ΔE +19.0 ± 0.6 kcal/mol

---

# NC1CC(=O)NC1=O
→ NC1CC(O)=NC1=O: barrier 53.6 ± 0.6 kcal/mol, ΔE +15.9 ± 0.6 kcal/mol
→ NC1CC(=O)N=C1O: barrier 55.4 ± 0.6 kcal/mol, ΔE +17.1 ± 0.6 kcal/mol
→ [NH3+]C1C=C([O-])NC1=O: barrier 56.2 ± 0.6 kcal/mol, ΔE +42.6 ± 0.6 kcal/mol
→ C=C(O)NC(=O)C=N: barrier 63.3 ± 0.6 kcal/mol, ΔE +35.0 ± 0.6 kcal/mol
→ NC(=O)C1CC(=O)N1: barrier 68.7 ± 0.6 kcal/mol, ΔE +15.4 ± 0.6 kcal/mol
→ O=C1C[C@H]2N[C@@]2(O)N1: barrier 68.9 ± 0.6 kcal/mol, ΔE +34.8 ± 0.6 kcal/mol
→ NC(=O)C(N)C=C=O: barrier 78.7 ± 0.6 kcal/mol, ΔE +30.9 ± 0.6 kcal/mol
→ NC1C=C(O)NC1=O: barrier 79.8 ± 0.6 kcal/mol, ΔE +26.1 ± 0.6 kcal/mol
→ N=CCC(N)=O.[C-]#[O+]: barrier 80.1 ± 0.6 kcal/mol, ΔE +26.2 ± 0.6 kcal/mol
→ NC1=C(O)NC(=O)C1: barrier 85.6 ± 0.6 kcal/mol, ΔE +21.8 ± 0.6 kcal/mol
→ NC(=O)CC(N)=C=O: barrier 87.7 ± 0.6 kcal/mol, ΔE +35.8 ± 0.6 kcal/mol
→ O=C1N[C@]2(O)C[C@H]1N2: barrier 90.4 ± 0.6 kcal/mol, ΔE +44.9 ± 0.6 kcal/mol
→ NCCC(=O)N=C=O: barrier 106.3 ± 0.6 kcal/mol, ΔE +17.9 ± 0.6 kcal/mol
→ CC(=O)NC(=O)C=N: barrier 107.7 ± 0.6 kcal/mol, ΔE +18.1 ± 0.6 kcal/mol
→ CC(N)C(=O)N=C=O: barrier 109.9 ± 0.6 kcal/mol, ΔE +16.8 ± 0.6 kcal/mol

---

# CC(C)C1CC(=O)NC1=O
→ CC(C)C1CC(O)=NC1=O: barrier 54.0 ± 0.7 kcal/mol, ΔE +16.2 ± 0.7 kcal/mol
→ CC(C)C1CC(=O)N=C1O: barrier 54.1 ± 0.7 kcal/mol, ΔE +16.6 ± 0.7 kcal/mol
→ C=CC.O=C1CC=C(O)N1: barrier 69.7 ± 0.7 kcal/mol, ΔE +50.9 ± 0.7 kcal/mol
→ CC(C)C1C=C(O)NC1=O: barrier 80.3 ± 0.7 kcal/mol, ΔE +25.1 ± 0.7 kcal/mol
→ CC(C)C1=C(O)NC(=O)C1: barrier 83.4 ± 0.7 kcal/mol, ΔE +25.0 ± 0.7 kcal/mol
→ CC(C)C(C=C=O)C(N)=O: barrier 84.6 ± 0.7 kcal/mol, ΔE +33.3 ± 0.7 kcal/mol
→ CC(C)C(=C=O)CC(N)=O: barrier 85.7 ± 0.7 kcal/mol, ΔE +34.2 ± 0.7 kcal/mol
→ CC(C)C1CC(=O)OC1=N: barrier 90.5 ± 0.7 kcal/mol, ΔE +18.1 ± 0.7 kcal/mol
→ C[C@H]1C[C@]2(O)C[C@H]1C(=O)N2: barrier 90.5 ± 0.7 kcal/mol, ΔE +15.6 ± 0.7 kcal/mol
→ CC(C)CCC(=O)N=C=O: barrier 108.4 ± 0.7 kcal/mol, ΔE +19.9 ± 0.7 kcal/mol
→ CC(C)C(C)C(=O)N=C=O: barrier 109.0 ± 0.7 kcal/mol, ΔE +19.2 ± 0.7 kcal/mol

---

# O=C1CC(c2ccc(C(F)(F)F)cc2)C(=O)N1
→ O=C1N=C(O)CC1c1ccc(C(F)(F)F)cc1: barrier 54.1 ± 1.2 kcal/mol, ΔE +15.8 ± 1.2 kcal/mol
→ O=C=NC(=O)CCc1ccc(C(F)(F)F)cc1: barrier 107.9 ± 1.2 kcal/mol, ΔE +16.7 ± 1.2 kcal/mol
→ CC(C(=O)N=C=O)c1ccc(C(F)(F)F)cc1: barrier 109.9 ± 1.2 kcal/mol, ΔE +17.0 ± 1.2 kcal/mol

---

# O=C1CC(C2CCC2)C(=O)N1
→ O=C1CC(C2CCC2)C(O)=N1: barrier 53.8 ± 0.8 kcal/mol, ΔE +16.4 ± 0.8 kcal/mol
→ O=C1N=C(O)CC1C1CCC1: barrier 54.0 ± 0.8 kcal/mol, ΔE +16.2 ± 0.8 kcal/mol
→ C=C.C=CC1CC(=O)NC1=O: barrier 68.2 ± 2.1 kcal/mol, ΔE +23.9 ± 0.8 kcal/mol
→ O=C1NC(O)=CC1C1CCC1: barrier 78.4 ± 0.8 kcal/mol, ΔE +24.6 ± 0.8 kcal/mol
→ N=C1OC(=O)CC1C1CCC1: barrier 88.8 ± 0.8 kcal/mol, ΔE +18.0 ± 0.8 kcal/mol
→ N=C1CC(C2CCC2)C(=O)O1: barrier 89.6 ± 0.8 kcal/mol, ΔE +18.1 ± 0.8 kcal/mol
→ C1=CCC1.O=C1CCC(=O)N1: barrier 106.8 ± 0.8 kcal/mol, ΔE +29.6 ± 0.8 kcal/mol
→ O=C=NC(=O)CCC1CCC1: barrier 108.6 ± 0.8 kcal/mol, ΔE +19.2 ± 0.8 kcal/mol
→ CC(C(=O)N=C=O)C1CCC1: barrier 108.9 ± 0.8 kcal/mol, ΔE +18.2 ± 0.8 kcal/mol

---

# O=CC1CC(=O)NC1=O
→ O=CC1CC(O)=NC1=O: barrier 53.4 ± 0.7 kcal/mol, ΔE +14.9 ± 0.6 kcal/mol
→ O=CC1CC(=O)N=C1O: barrier 56.1 ± 0.7 kcal/mol, ΔE +17.7 ± 0.6 kcal/mol
→ O=C=NC(=O)C/C=C\O: barrier 58.4 ± 0.6 kcal/mol, ΔE +24.0 ± 0.6 kcal/mol
→ O=C1C/C(=C/O)C(=O)N1: barrier 64.0 ± 0.7 kcal/mol, ΔE -2.5 ± 0.6 kcal/mol
→ O=C1C/C(=C\O)C(=O)N1: barrier 67.7 ± 0.7 kcal/mol, ΔE +2.7 ± 0.6 kcal/mol
→ O=CC1=C(O)NC(=O)C1: barrier 70.3 ± 0.6 kcal/mol, ΔE +7.1 ± 0.6 kcal/mol
→ O=CC1C=C(O)NC1=O: barrier 81.3 ± 0.6 kcal/mol, ΔE +24.8 ± 0.6 kcal/mol
→ NC(=O)CC(=C=O)C=O: barrier 82.6 ± 0.6 kcal/mol, ΔE +22.3 ± 0.6 kcal/mol
→ N=C(O)CC(=C=O)C=O: barrier 97.2 ± 0.6 kcal/mol, ΔE +35.0 ± 0.6 kcal/mol
→ O=C=NC(=O)CCC=O: barrier 108.6 ± 0.6 kcal/mol, ΔE +16.5 ± 0.6 kcal/mol
→ CC(C=O)C(=O)N=C=O: barrier 109.1 ± 0.6 kcal/mol, ΔE +19.6 ± 0.6 kcal/mol

---

# C#CC1CC(=O)NC1=O
→ C#CC1CC(O)=NC1=O: barrier 53.9 ± 0.6 kcal/mol, ΔE +15.6 ± 0.6 kcal/mol
→ C#CC1CC(=O)N=C1O: barrier 55.0 ± 0.7 kcal/mol, ΔE +16.1 ± 0.6 kcal/mol
→ C=C1NC(=O)C=C=CO1: barrier 77.8 ± 0.6 kcal/mol, ΔE +47.0 ± 0.6 kcal/mol
→ C#CC1C=C(O)NC1=O: barrier 79.8 ± 0.6 kcal/mol, ΔE +24.6 ± 0.6 kcal/mol
→ C=C1[C@H]2C(=O)NC(=O)[C@@H]12: barrier 81.0 ± 2.1 kcal/mol, ΔE +2.1 ± 0.6 kcal/mol
→ O=C1Cc2ccoc2N1: barrier 82.3 ± 0.7 kcal/mol, ΔE -3.1 ± 0.7 kcal/mol
→ C=C=CCC(=O)N=C=O: barrier 83.3 ± 0.7 kcal/mol, ΔE +15.6 ± 0.6 kcal/mol
→ C#CC(=C=O)CC(N)=O: barrier 83.5 ± 0.6 kcal/mol, ΔE +28.9 ± 0.6 kcal/mol
→ C#CC(C=C=O)C(N)=O: barrier 83.8 ± 0.6 kcal/mol, ΔE +31.5 ± 0.6 kcal/mol
→ O=C1CC2=C=COC2N1: barrier 90.7 ± 0.7 kcal/mol, ΔE +56.2 ± 0.6 kcal/mol
→ N=C=O.O=C1C=C=CC1: barrier 103.5 ± 0.7 kcal/mol, ΔE +67.2 ± 0.6 kcal/mol
→ C#CCCC(=O)N=C=O: barrier 108.9 ± 0.7 kcal/mol, ΔE +15.3 ± 0.6 kcal/mol

---

# O=C1CC([N+](=O)[O-])C(=O)N1
→ O=C1C=CC(=O)N1.O=NO: barrier 45.6 ± 0.7 kcal/mol, ΔE +14.3 ± 0.7 kcal/mol
→ O=C=NC(=O)C/C=[N+](/[O-])O: barrier 57.4 ± 0.7 kcal/mol, ΔE +27.7 ± 0.7 kcal/mol
→ O=C1C/C(=[N+](\[O-])O)C(=O)N1: barrier 58.0 ± 0.7 kcal/mol, ΔE +4.1 ± 0.7 kcal/mol
→ O=C1CC=[N+]([O-])OC(=O)N1: barrier 60.4 ± 0.7 kcal/mol, ΔE +21.0 ± 0.7 kcal/mol
→ N=C=O.O=C1CC=[N+]([O-])O1: barrier 64.2 ± 0.7 kcal/mol, ΔE +29.7 ± 0.7 kcal/mol
→ O=NOC1CC(=O)NC1=O: barrier 65.8 ± 0.7 kcal/mol, ΔE -0.3 ± 0.7 kcal/mol
→ N=C=O.O=C=C/C=[N+](/[O-])O: barrier 77.3 ± 0.8 kcal/mol, ΔE +53.5 ± 0.7 kcal/mol

---

# O=C1CC(C2CC2)C(=O)N1
→ O=C1N=C(O)CC1C1CC1: barrier 53.9 ± 0.7 kcal/mol, ΔE +15.9 ± 0.7 kcal/mol
→ O=C1CC(C2CC2)C(O)=N1: barrier 54.1 ± 0.7 kcal/mol, ΔE +16.2 ± 0.7 kcal/mol
→ C=CCC1CC(=O)NC1=O: barrier 68.9 ± 0.7 kcal/mol, ΔE -6.8 ± 0.7 kcal/mol
→ O=C1CC(C2CC2)=C(O)N1: barrier 82.2 ± 0.7 kcal/mol, ΔE +22.1 ± 0.7 kcal/mol
→ NC(=O)CC(=C=O)C1CC1: barrier 84.3 ± 0.7 kcal/mol, ΔE +33.5 ± 0.7 kcal/mol
→ NC(=O)C(C=C=O)C1CC1: barrier 84.5 ± 0.7 kcal/mol, ΔE +32.4 ± 0.7 kcal/mol
→ C1=CC1.O=C1CC=C(O)N1: barrier 86.4 ± 0.7 kcal/mol, ΔE +76.2 ± 0.7 kcal/mol
→ N=C1CC(C2CC2)C(=O)O1: barrier 88.3 ± 0.7 kcal/mol, ΔE +17.9 ± 0.7 kcal/mol
→ O=C1N[C@]2(O)C[C@H]1[C@H]1C[C@H]12: barrier 88.5 ± 0.7 kcal/mol, ΔE +20.2 ± 0.7 kcal/mol
→ C=C(O)NC(=O)C=C1CC1: barrier 94.5 ± 0.7 kcal/mol, ΔE +46.2 ± 0.7 kcal/mol
→ O=C=NC(=O)CCC1CC1: barrier 108.1 ± 0.7 kcal/mol, ΔE +18.5 ± 0.7 kcal/mol
→ CC(C(=O)N=C=O)C1CC1: barrier 108.9 ± 0.7 kcal/mol, ΔE +18.0 ± 0.7 kcal/mol